Calculated reactions, lowest barriers found (electronic energies, gas phase; products apart; closed-shell steps only; from a machine-learned potential)

**C[C@@H](F)[C@]1(C(=S)CO)CCN1**

| product | barrier (kcal/mol) | reaction energy (kcal/mol) | kind |
|---|---|---|---|
| C[C@@H](F)[C@@]12NCC[C@]1(CO)S2 | 45.1 ± 0.8 | -24.9 ± 0.8 |  |
| C[C@@H](F)[C@]1([C@]2(S)CO2)CCN1 | 53.9 ± 0.8 | 17.5 ± 0.8 |  |

**C=C(N)CCN**

| product | barrier (kcal/mol) | reaction energy (kcal/mol) | kind |
|---|---|---|---|
| C=C(C)N.C=N | 48.6 ± 0.4 | 22.8 ± 0.4 |  |
| C=CC(=C)N.N | 65.8 ± 0.4 | 13.7 ± 0.4 | loss of ammonia |
| CC(=N)CCN | 66.5 ± 0.4 | -1.6 ± 0.4 | [1,3] hydrogen shift |
| C=C([NH3+])[CH-]CN | 76.6 ± 0.4 | 56.0 ± 0.4 | [1,3] hydrogen shift |
| [CH-]=C([NH3+])CCN | 77.8 ± 0.4 | 73.1 ± 0.4 | [1,3] hydrogen shift |

**NO[C@@H](N)[C@@H](N)NCF**

| product | barrier (kcal/mol) | reaction energy (kcal/mol) | kind |
|---|---|---|---|
| C=N[C@H](N)[C@H](N)ON.F | 43.5 ± 0.7 | 17.4 ± 0.6 | loss of hydrogen fluoride |
| N.NOC(N)/C=N\CF | 58.1 ± 0.7 | 22.6 ± 0.6 | loss of ammonia |
| N=CC(N)ON.NCF | 62.7 ± 0.6 | 20.6 ± 0.6 |  |

**O=c1ncc#c[nH]1**

| product | barrier (kcal/mol) | reaction energy (kcal/mol) | kind |
|---|---|---|---|
| OC1=NC=C=C=N1 | 38.4 ± 0.5 | -4.5 ± 0.5 | hydrogen shift |

**C=C/C(BC)=N\CNCC**

| product | barrier (kcal/mol) | reaction energy (kcal/mol) | kind |
|---|---|---|---|
| C=C[BH-](C)C#[N+]CNCC | 20.9 ± 0.7 | 0.0 ± 0.7 | [1,2] shift of a group |
| CCNC/N=C1/B(C)C1C | 33.3 ± 0.7 | 20.3 ± 0.7 |  |
| C=CC(BC)N=C.CC=N | 50.7 ± 0.7 | 14.7 ± 0.7 |  |
| CBC(=C\C)/N=C/NCC | 55.0 ± 0.7 | -19.9 ± 0.7 | [1,5] hydrogen shift |
| CBC1=NCN(CC)CC1 | 93.7 ± 0.7 | -18.4 ± 0.7 |  |

**C=C(CC)O[C@@H]1C[C@H]1C**

| product | barrier (kcal/mol) | reaction energy (kcal/mol) | kind |
|---|---|---|---|
| C/C=C/CCC(=O)CC | 59.8 ± 0.5 | -26.2 ± 0.4 |  |
| CC1C=C1.CCC(C)=O | 62.3 ± 0.4 | 30.3 ± 0.4 |  |
| C=C=CC.C[C@@H]1C[C@H]1O | 86.2 ± 0.4 | 33.9 ± 0.4 |  |

**C[C@@H]1C[C@H](O)[C@H]1C(F)F**

| product | barrier (kcal/mol) | reaction energy (kcal/mol) | kind |
|---|---|---|---|
| CC(CC=O)CC(F)F | 68.8 ± 2.1 | -9.9 ± 0.6 |  |
| C[C@@H]1C[C@H](O)/C1=C\F.F | 72.2 ± 0.7 | 25.0 ± 0.6 | loss of hydrogen fluoride |
| CC1CC=C1C(F)F.O | 74.0 ± 0.6 | 20.2 ± 0.6 | loss of water |
| CC(C)C(C=O)C(F)F | 79.8 ± 0.6 | -8.1 ± 0.6 |  |

**C=C(/C=C/C)C(=O)OC(O)P**

| product | barrier (kcal/mol) | reaction energy (kcal/mol) | kind |
|---|---|---|---|
| C=C(/C=C/C)C(=O)O.O=CP | 20.5 ± 0.8 | 10.7 ± 0.8 |  |
| C[C@@H]1C=C(C(=O)O[C@@H](O)P)C1 | 44.9 ± 0.8 | 10.8 ± 0.8 | ring closure (ring of 4) |
| C=C(/C=C/C)C(=O)O.OC=P | 55.1 ± 0.8 | 12.8 ± 0.8 |  |
| C=C(/C=C/C)C(=O)OC=O.P | 71.3 ± 0.8 | 11.1 ± 0.8 |  |